Calculated relative energies of isomers, kJ/mol (electronic energies, gas phase; best shapes found; ±3 kJ/mol)

N#C[C@@]1(Cl)[C@@H]2CS[C@H]1C2 < ClC=C=NC1=CCCS1 < ClC#C/N=C1\CCCS1 < ClC=C=N[C@@]12CC[C@@H]1S2 < ClC=C=N[C@@]12C[C@@H]1CS2 < C=CC/C(S)=N\C#CCl
0, 83, 106, 182, 195, 196